Addition: 15 computed examples (gas phase, electronic energies; relative to separate molecules; closed-shell steps only; from a machine-learned potential)

barrier, reaction energy in eV
C=O.CN | CNCO | 0.99 ± 0.01 | -0.77 ± 0.01
CCO.O=CC=O | CCOC(O)C=O | 1.27 ± 0.01 | -0.80 ± 0.01
Cl.O=C[N+](=O)[O-] | O=CN(O)OCl | 1.51 ± 0.02 | 1.40 ± 0.02
C=CC(=C)C.O=CCl | C=C=C(C)CC(O)Cl | 1.83 ± 0.03 | 0.07 ± 0.02
CC(=O)O.Nc1ccco1 | CC(=O)O[C@H]1C=CO[C@@H]1N | 1.84 ± 0.03 | 0.04 ± 0.03
NC(=O)C=O.O=CO | O=CC(=O)NC(O)O | 2.02 ± 0.02 | 0.02 ± 0.02
C1=CCC=C1.O=CB(O)O | OB(O)COC1C=CC=C1 | 2.03 ± 0.03 | -0.14 ± 0.03
BO.Fc1ccco1 | BOC1(F)C=CCO1 | 2.05 ± 0.03 | -0.52 ± 0.02
C=CC=C.O=CC=O | C=CCCOC=C=O | 2.16 ± 0.01 | 0.12 ± 0.01
ClCc1ccco1.P | PC1(CCl)CC=CO1 | 2.24 ± 0.03 | -0.26 ± 0.03
O=C[SiH3].c1cc[nH]c1 | [SiH3]COC1C=CN=C1 | 2.55 ± 0.03 | 0.48 ± 0.02
N.O=Cc1ccco1 | NC1(C=O)C=CCO1 | 2.72 ± 0.02 | 0.20 ± 0.02
O=Cc1ccncc1.S | O=CC1=CC=NCC1S | 2.78 ± 0.09 | 0.42 ± 0.03
NC=O.Oc1ccccc1 | NCOC1C=CC=CC1=O | 3.22 ± 0.03 | 1.38 ± 0.03
CN(C)C.O=Cc1ccco1 | CN(C)CC(O)c1ccco1 | 3.84 ± 0.09 | -0.63 ± 0.03